Calculated start, saddle point and product (gas phase, electronic energies; from a machine-learned potential, ±0.6 kcal/mol)

C[C@@H]1CC[C@@]1(O)CCl → CCCCC(=O)CCl

19
reactant, positions in Å
C -0.4 1.7 -1.2
C 0.3 0.8 -0.1
C 1.3 -0.2 -0.8
C 0.3 -1.3 -0.4
C -0.5 -0.4 0.4
O -1.9 -0.4 0.1
C -0.4 -0.6 1.9
Cl 1.3 -0.7 2.5
H -0.8 1.0 -2.0
H 0.3 2.4 -1.6
H -1.2 2.2 -0.7
H 0.7 1.5 0.6
H 1.5 -0.0 -1.8
H 2.2 -0.2 -0.2
H -0.2 -1.7 -1.3
H 0.7 -2.2 0.1
H -2.2 0.4 -0.2
H -0.9 -1.5 2.2
H -0.9 0.2 2.4

19
transition state, 73.4 kcal/mol above the reactant
C -0.5 1.8 -1.3
C 0.2 0.9 -0.2
C 1.2 -0.1 -0.7
C 0.3 -1.4 -0.4
C -0.7 -0.6 0.5
O -2.0 -0.6 0.2
C -0.4 -0.7 2.0
Cl 1.3 -0.7 2.5
H -1.0 1.2 -2.0
H 0.3 2.4 -1.7
H -1.2 2.5 -0.8
H 0.6 1.5 0.6
H 1.4 0.0 -1.8
H 2.1 -0.1 -0.2
H -0.2 -1.7 -1.3
H 0.8 -2.2 0.0
H -1.2 0.4 0.0
H -0.9 -1.7 2.3
H -1.0 0.1 2.4

19
product, -13.6 kcal/mol relative to the reactant
C -0.7 1.6 -1.6
C 0.0 1.5 -0.3
C 1.0 0.4 -0.2
C 0.4 -1.0 -0.5
C -0.7 -1.3 0.5
O -1.9 -1.4 0.2
C -0.4 -1.3 2.0
Cl 1.2 -2.1 2.4
H -1.3 0.7 -1.8
H -0.0 1.7 -2.4
H -1.4 2.5 -1.6
H 0.5 2.4 -0.1
H 1.8 0.5 -1.0
H 1.6 0.4 0.7
H -0.0 -1.1 -1.4
H 1.2 -1.8 -0.3
H -0.7 1.4 0.5
H -1.2 -1.8 2.5
H -0.3 -0.3 2.4

Changing bonds at start, saddle and product (Å; atoms numbered as listed): C2–C5 1.56, 1.91, 3.00; O6–H17 0.96, 1.33, 3.05; C2–H17 2.51, 1.45, 1.09


C=CC(C#CCC)CS → C/C=C/C#CCC.C=S

21
reactant, positions in Å
C -0.6 1.3 -3.0
C -0.7 0.5 -1.9
C -0.6 1.0 -0.5
C 0.4 0.4 0.3
C 1.3 -0.2 0.9
C 2.3 -0.9 1.7
C 1.8 -2.3 2.2
C -2.0 0.9 0.2
S -3.3 1.9 -0.4
H -0.5 2.3 -2.9
H -0.7 0.8 -4.0
H -0.7 -0.6 -2.0
H -0.4 2.1 -0.5
H 2.5 -0.3 2.6
H 3.2 -1.0 1.2
H 2.6 -2.8 2.7
H 0.9 -2.3 2.7
H 1.6 -2.9 1.3
H -1.8 1.2 1.3
H -2.2 -0.2 0.2
H -3.3 1.4 -1.7

21
transition state, 39.7 kcal/mol above the reactant
C -1.2 1.4 -2.8
C -0.5 0.6 -1.9
C -0.2 1.1 -0.6
C 0.7 0.3 0.2
C 1.4 -0.3 1.0
C 2.2 -1.1 1.9
C 1.5 -2.5 2.2
C -1.9 1.0 0.2
S -3.2 1.7 -0.6
H -0.9 2.5 -2.9
H -1.5 1.0 -3.8
H -0.4 -0.4 -2.1
H -0.1 2.2 -0.6
H 2.3 -0.6 2.8
H 3.1 -1.3 1.4
H 2.1 -3.1 2.9
H 0.5 -2.3 2.7
H 1.3 -3.0 1.3
H -1.5 1.5 1.1
H -1.9 -0.1 0.4
H -2.3 1.5 -2.2

21
product, 19.4 kcal/mol relative to the reactant
C -1.3 1.5 -2.9
C -0.5 0.6 -1.9
C 0.3 1.1 -0.9
C 1.0 0.3 0.0
C 1.6 -0.3 0.9
C 2.3 -1.1 1.9
C 1.5 -2.4 2.2
C -2.5 0.9 0.7
S -3.8 1.6 0.0
H -1.1 2.5 -2.7
H -1.0 1.2 -3.9
H -0.6 -0.4 -2.0
H 0.4 2.2 -0.8
H 2.4 -0.5 2.8
H 3.3 -1.4 1.5
H 2.1 -3.0 2.9
H 0.5 -2.2 2.6
H 1.4 -3.0 1.3
H -1.8 1.5 1.2
H -2.3 -0.1 0.5
H -2.3 1.3 -2.7

Bond lengths, start to saddle to product (Å; atoms in order): C3–C8 1.54, 1.94, 3.23; S9–H21 1.34, 1.86, 3.16; C1–H21 2.97, 1.21, 1.09


CC1(ON)CCNC1 → C=NCCC(C)=O.N (loss of ammonia)

20
reactant, positions in Å
C 0.2 -0.8 -1.9
C 0.3 -0.1 -0.5
O 1.4 0.8 -0.6
N 1.7 1.4 0.7
C -1.0 0.7 -0.2
C -1.6 -0.1 1.0
N -0.5 -0.7 1.7
C 0.4 -1.1 0.6
H 1.1 -1.4 -2.0
H 0.2 0.0 -2.7
H -0.7 -1.4 -2.0
H 1.7 2.3 0.5
H 2.6 1.1 0.9
H -0.8 1.7 0.1
H -1.7 0.8 -1.1
H -2.2 0.6 1.6
H -2.3 -0.9 0.6
H -0.0 0.1 2.2
H -0.0 -2.1 0.3
H 1.4 -1.3 0.9

20
transition state, 53.2 kcal/mol above the reactant
C 0.4 -0.7 -2.1
C 0.3 0.2 -0.9
O 1.3 0.9 -0.5
N 1.7 1.2 2.0
C -1.1 0.7 -0.4
C -1.6 0.0 0.8
N -0.4 -0.6 1.5
C 0.3 -1.3 0.5
H 1.3 -1.2 -2.1
H 0.3 -0.0 -3.0
H -0.5 -1.4 -2.2
H 1.6 2.1 1.5
H 2.6 0.9 1.6
H -0.9 1.8 -0.3
H -1.8 0.6 -1.3
H -2.1 0.7 1.5
H -2.3 -0.8 0.6
H 0.2 0.1 2.0
H -0.3 -2.0 0.0
H 1.3 -1.5 0.8

20
product, -25.0 kcal/mol relative to the reactant
C 0.3 -0.7 -2.4
C 0.5 0.5 -1.4
O 1.6 1.1 -1.3
N 1.7 1.0 2.7
C -0.7 1.0 -0.7
C -1.5 -0.1 0.0
N -0.7 -0.5 1.2
C -0.4 -1.7 1.3
H 1.2 -0.7 -3.0
H -0.6 -0.6 -2.9
H 0.3 -1.6 -1.8
H 1.6 2.0 3.0
H 2.4 1.1 2.0
H -0.5 1.8 -0.0
H -1.4 1.4 -1.5
H -2.4 0.3 0.4
H -1.7 -0.9 -0.6
H 0.9 0.7 2.3
H -0.8 -2.5 0.6
H 0.2 -2.0 2.1

Changing bonds at start, saddle and product (Å; atoms numbered as listed): C2–C8 1.54, 2.02, 3.66; O3–N4 1.43, 2.55, 4.01; N7–H18 1.01, 1.03, 2.24; N4–H18 2.58, 1.86, 1.02